Loss of methylamine: 11 computed examples (electronic energies, gas phase; closed-shell steps only; from a machine-learned potential)

barrier in kcal/mol
CC(C)/C(=C/N)OPCCN>>C=PO/C(=C\N)C(C)C.CN  77.6 ± 0.8
CSC(C)/C(N)=N/OCN>>CN.CSC(C)C(=N)N=O  71.1 ± 0.7
C#C[C@H](C)[C@@H](C)NC>>C#CC(C)C=C.CN  67.3 ± 0.6
CC[C@](O)(NC)[C@H](O)F>>CCC(=O)C(O)F.CN  43.6 ± 0.6
C#CC1=CCCC1CN>>C#CC1=CCC=C1.CN  72.9 ± 2.1
CNC(NC)C(C)C>>C/N=C\C(C)C.CN  60.3 ± 0.6
CNC(NC)C(C)C>>CN.CNC=C(C)C  73.8 ± 0.6
CNC(C)C#CCN>>C=CC#CCN.CN  70.0 ± 0.6
CNC(C)C(C)(C)F>>C=CC(C)(C)F.CN  72.7 ± 0.6
CCC(C)N(C)N(S)NC>>CCC(C)N(C)N=S.CN  30.4 ± 0.7
CNC(C)C/C=C/O>>C=CC/C=C/O.CN  73.7 ± 0.6